Calculated relative energies of isomers, kJ/mol (electronic energies, gas phase; best shapes found; machine-learned potential, ±3 kJ/mol)

O=C1S[C@@]2(F)CS[C@@H]1C2 < O=C1S[C@H]2S[C@@H]1C[C@H]2F < O=C(S)C1C=C(F)CS1 < O=C(S)C1CC(F)=CS1 < OC(=S)C1CC(F)=CS1 < OC1=C2CC(F)(CS2)S1
0, 11, 73, 76, 82, 223

CC/C(CCOC)=N\S < CCC(/C=N/S)COC < CC/C(=C\OC)CNS < CC/C(=C/OC)CNS < CCC1(COC)CN1S < CCC1(COC)C[NH+]1[S-] < [CH2-]/[N+](S)=C(/CC)COC
0, 15, 36, 38, 92, 113, 204